[R]C=NC with phosphaethene (addition): computed barriers for 5 substituents R (gas phase, electronic energies; relative to separate molecules; lowest routes found; from a machine-learned potential, ±0.6 kcal/mol)

R = methylsulfinyl: C/N=C/S(C)=O.C=P → C=PC(NC)S(C)=O

barrier, reaction energy (kcal/mol)
R = dimethylphosphino, 27.3, -19.1
R = methylsulfinyl, 28.5, -22.6
R = carboxymethyl, 30.8, -17.7
R = propargyl, 33.2, -17.2
R = fluoro, 39.1, -18.3